Isomers by computed energy, kcal/mol (gas phase, no zero-point energy; best shapes found)

SCC1CC=NSC1  0.0
C1CN2SCC1CS2  3.8 ± 0.6
[S-]CC1CCN=[S+]C1  46.7 ± 2.1